Calculated reactions, lowest barriers found (gas phase, no zero-point energy; relative to separate molecules; machine-learned potential, ±0.6 kcal/mol)

product, barrier, reaction energy (kcal/mol)

# CN(C)/C=C/CN.CO
COC(CCN)N(C)C	34.5	-16.1  (addition)
COC(CN)CN(C)C	62.4	-11.4  (addition)